Retro-[4+2] cycloaddition, calculated barrier and reaction energy (gas phase, no zero-point energy; products apart; closed-shell steps only; ±3 kJ/mol)

(barrier, reaction energy; kJ/mol)
NC(=O)C1=C=CCOC1O | C=CC#CC(N)=O.O=CO | 112 | -56
NC(=O)C1=C=CCOC1O | C#C/C(=C\O)C(N)=O.C=O | 128 | 7
CC1=C=N/C(=N/O)NC1 | C=N.CC#CN=C=NO | 170 | 151
C[C@H]1N=C=NC(=O)[C@@H]1O | C/C=N/C#N.O=C=CO | 193 | 109
CCC1(F)N=CCC(C)(C)O1 | C=C/N=C(\F)CC.CC(C)=O | 223 | 108
CCC1(F)N=CCC(C)(C)O1 | C=C/N=C(/F)CC.CC(C)=O | 228 | 119
CC1=C(F)SC=CS1 | C#C.CC(=S)C(F)=S | 256 | 213
CC1=C=CC=CS1 | C#C.C#CC(C)=S | 278 | 189
N#CC1=CSC=CS1 | C#C.N#CC(=S)C=S | 289 | 261
N#CC1=CSC=CS1 | C#CC#N.S=CC=S | 291 | 243
NC1=C(Br)SC(=O)CC1Cl | C=C=O.N/C(=C/Cl)C(=S)Br | 298 | 224
CC1=C(F)SC=CS1 | CC#CF.S=CC=S | 355 | 295